Calculated barriers (gas phase, electronic energies; relative to separate molecules)

CC(Cl)[CH2:1]C#[N:2].CO[CH:4]=[CH2:3] → CO[C@H:4]([N:2]=C=[CH:1][C@H](C)Cl)[CH3:3] (addition): broken C1-H5; formed N2-C4, H5-C3; barrier 162 ± 3 kJ/mol

CC(Cl)[CH2:1]C#[N:2].CO[CH:4]=[CH2:3] → CO[CH2:4][CH2:3][N:2]=C=[CH:1]C(C)Cl (addition): broken C1-H5; formed N2-C3, H5-C4; barrier 219 ± 3 kJ/mol

CO[CH:4]=[CH2:3].C[CH:1](CC#N)[Cl:2] → CO[C@@H:4]([Cl:2])[CH2:3][C@@H:1](C)CC#N (two become one): broken C1-Cl2; formed C1-C3, Cl2-C4; barrier 270 ± 3 kJ/mol

C(=[CH2:3])[O:4][CH3:5].CC(Cl)C[C:1]#[N:2] → CC(Cl)C/[C:1](=[N:2]/[CH3:5])[CH2:3]C=[O:4] (two become one): broken O4-C5; formed C1-C3, N2-C5; barrier 324 ± 9 kJ/mol

CO[CH:3]=[CH2:2].C[CH:1](Cl)CC#N → CO[C@@H:3]([C@@:1](C)(Cl)CC#N)[CH3:2] (addition): broken C1-H4; formed C1-C3, H4-C2; barrier 343 ± 3 kJ/mol

CO[CH:3]=[CH2:2].C[CH:1](Cl)CC#N → CO[CH2:3][CH2:2][C:1](C)(Cl)CC#N (addition): broken C1-H4; formed C1-C2, H4-C3; barrier 377 ± 3 kJ/mol

CC(Cl)[C:1]#[C:2]C.[O+](=[O:3])[O-:4] → CC(Cl)[C:1]1=[C:2](C)[O:3]O[O:4]1 ([3+2] cycloaddition): formed C1-O4, C2-O3; barrier 31 ± 3 kJ/mol

CC(Cl)C[NH2:1].C[C:2](O)=[O:3] → CC(Cl)C[NH:1][C:2](C)(O)[OH:3] (addition): broken N1-H4; formed N1-C2, H4-O3; barrier 144 ± 3 kJ/mol

CC(Cl)C[NH2:1].C[C:2](=O)[OH:3] → CC(Cl)C[NH:1][C:2](C)=O.[OH2:3] (exchange): broken N1-H4, C2-O3; formed N1-C2, H4-O3; barrier 154 ± 3 kJ/mol

CC(Cl)[CH2:1]N.C[C:2](O)=[O:3] → C[C@@H](Cl)[C@H:1](N)[C:2](C)(O)[OH:3] (addition): broken C1-H4; formed C1-C2, H4-O3; barrier 344 ± 3 kJ/mol